Calculated reactions, lowest barriers found (gas phase, electronic energies; closed-shell steps only; ±0.3 kcal/mol)

Reactions of CC1COCC1(C)C
* C=C(C)C(C)(C)CO, ΔE +8.5 kcal/mol, barrier 85.4 kcal/mol
* C[C@@H]1[C@@H](C)CO[C@@H]1C, ΔE -1.6 kcal/mol, barrier 125.6 kcal/mol
* CC1CC(C)(C)CO1, ΔE -2.9 kcal/mol, barrier 130.8 kcal/mol